Addition: 6 computed examples (gas phase, no zero-point energy; relative to separate molecules; closed-shell steps only; ±0.04 eV)

barrier, reaction energy in eV
C/C=N\C(=O)Br.ClC1OCCO1>>C[C@H](/N=C(\O)Br)[C@@H]1CO[C@H](Cl)O1  2.36  -0.61
C/C(Cl)=C(\N)O.C=CC/C=C\O>>C=CC[C@H](CO)[C@](C)(Cl)C(=N)O  1.79  -1.25
C=COC=O.CPCOC=S>>C=COCOP(C)COC=S  3.05  -0.52
FC(Cl)C(=S)S.OC1CCOP1>>F[C@H](Cl)C(S)(S)O[C@H]1CCOP1  1.41  -0.45
C#COC.Clc1ccco1>>COC#CC1(Cl)C=CCO1  2.00  -0.39
O=C(Cl)C1=CC1.OC1(Br)CCC1>>OC(Cl)(OC1(Br)CCC1)C1=CC1  1.83  -0.02